Computed reactions, easiest found (electronic energies, gas phase; products apart)

reaction, reaction energy, barrier (kJ/mol)
C=NCC(C)/C(C)=C(/F)Cl -> C=NCC(F)(Cl)/C(C)=C/C | -14 ± 3 | 171 ± 3
C=NCC(C)/C(C)=C(/F)Cl -> C=N[C@H]1[C@H](C)[C@]1(C)[C@H](F)Cl | 5 ± 3 | 328 ± 9
CC(N)/C(O)=N/CO -> C=NC(=O)C(C)N.O | 51 ± 2 | 99 ± 2
CC(N)/C(O)=N/CO -> C=O.CC(N)C(=N)O | 66 ± 2 | 211 ± 2
CC(N)/C(O)=N/CO -> C[C@H]1N[C@@]1(O)NCO | 80 ± 2 | 255 ± 2